Lowest calculated barriers found (electronic energies, gas phase; ±0.5 kcal/mol)

{
 "reactant": "B[C@H](O)[C@H](C)C=O",
 "reactions_kcal_mol": [
  {
   "product": "B[C@@H]1O[C@H](O)[C@H]1C",
   "reaction_energy": 9.6,
   "barrier": 50.1
  },
  {
   "product": "C/C(C=O)=C\\[BH2-][OH2+]",
   "reaction_energy": -9.7,
   "barrier": 58.2
  }
 ]
}